Lowest calculated barriers found (gas phase, electronic energies; reactants and products apart; closed-shell steps only; ±0.7 kcal/mol)

**CN(C=O)CCC(=O)O**
  CN(C=O)CC=C(O)O   Ea = 48 kcal/mol   energy change +18 kcal/mol
  CN1CC=C(O)OC1O   Ea = 49 kcal/mol   energy change +35 kcal/mol
  C/N=C\O.C=CC(=O)O   Ea = 70 kcal/mol   energy change +37 kcal/mol
  CN1CCC(O)OC1=O   Ea = 78 kcal/mol   energy change +5 kcal/mol
  CCN(C)C=O.O=C=O   Ea = 79 kcal/mol   energy change -4 kcal/mol
  CN(C=O)CC=C=O.O   Ea = 80 kcal/mol   energy change +39 kcal/mol
  O.O=CN1CCC(=O)C1   Ea = 84 kcal/mol   energy change +19 kcal/mol
  O=CN1CCC(O)(O)C1   Ea = 86 kcal/mol   energy change +10 kcal/mol

**CCC[C@](O)(CC)[C@@H](O)Cl**
  CCCC(O)(C=O)CC.Cl   Ea = 34 kcal/mol   energy change +15 kcal/mol
  CCCC(CC)C(=O)Cl.O   Ea = 63 kcal/mol   energy change -2 kcal/mol
  C/C=C(\CCC)C(O)Cl.O   Ea = 69 kcal/mol   energy change +17 kcal/mol
  CC/C=C(\CC)C(O)Cl.O   Ea = 79 kcal/mol   energy change +17 kcal/mol
  CC.CCCC(=O)C(O)Cl   Ea = 95 kcal/mol   energy change +12 kcal/mol
  CCCC(O)CC.O=CCl   Ea = 95 kcal/mol   energy change +18 kcal/mol

**C=C(Br)/C=N/N.C[C@H]1C[Si@@H]1F**
  C=C(Br)/C=N/N[SiH](F)C(C)C   Ea = 27 kcal/mol   energy change -61 kcal/mol
  C[C@@]1(C/C(Br)=C\NN)C[Si@@H]1F   Ea = 48 kcal/mol   energy change -14 kcal/mol
  C[C@H]1[C@@H](C/C(Br)=C\NN)[Si@@H]1F   Ea = 51 kcal/mol   energy change -11 kcal/mol
  NN/C=C(/Br)CC[C@H]1C[Si@@H]1F   Ea = 56 kcal/mol   energy change -14 kcal/mol

**COc1ccc(CN(C)C=O)cc1**
  C=C1C=CC(OC)=CC1.C=NC=O   Ea = 80 kcal/mol   energy change +60 kcal/mol
  C=C1C=CC(OC)=CC1.CN=C=O   Ea = 86 kcal/mol   energy change +40 kcal/mol